Isomers by computed energy, kcal/mol (electronic energies, gas phase; best shapes found; from a machine-learned potential, ±0.6 kcal/mol)

CNC(=O)C(S)CO < CNC(=S)C(O)CO < CNC(=S)OCCO < C/N=C(\S)C(O)CO < CNC(O)(S)/C=C\O < CN[C@]1(S)O[C@H]1CO < C[NH2+][C@]1([S-])O[C@H]1CO
0.0, 5.7, 9.5, 19.1, 22.6, 41.0, 54.2

NSC1OCN=C1N < C=NC(N)(C=O)SN < C=NC([O-])C(=[NH2+])SN
0.0, 15.8, 40.7

C#CCCC(C(=O)[O-])C(=O)OC < C#CCC/C(C(=O)O)=C(\[O-])OC < C#CCCOC(=O)/C=C(\[O-])OC
0.0, 1.6, 19.1

C=NC1=C(C)/C(=C\C=O)C1 < C=NC(=C)C(=C)/C=C\C=O < C=NC(=C)C(C)=C=CC=O < C=C=NCC(C#CC)C=O
0.0, 2.1, 10.3, 21.8

C/C=C(\C=O)CCC=N < C[C@@H](N)[C@]1(C=O)C=CC1 < C[C@H]1N[C@@H]2CC[C@]12C=O < CC1[NH+]=CCC/C1=C\[O-]
0.0, 14.4, 19.7, 28.8

C/N=C(C)/C=C(/C)F < C/N=C(C)/C=C(\C)F < CC1=CC(C)(F)N1C < C=C1[CH-]C(C)(F)[NH+]1C
0.0, 1.1, 12.8, 51.2